Loss of ammonia: 12 computed examples (electronic energies, gas phase; products apart; closed-shell steps only)

(barrier, reaction energy; kJ/mol)
CO[C@H](CCO)[C@H](C)N>>C=CC(CCO)OC.N  330 ± 3  68 ± 3
N=C(N)NC(N)(N)ON>>N.N#CNC(N)(N)ON  283 ± 3  82 ± 3
C[C@H]1CO[C@H]1SCCN>>C=CS[C@@H]1OC[C@@H]1C.N  245 ± 3  61 ± 3
N=C(N)NC(N)(N)ON>>N.N=C(N)NC(=N)ON  273 ± 3  37 ± 3
CC1CC(Cl)=C1CN>>C=C1C(Cl)=CC1C.N  311 ± 2  67 ± 2
C[C@H](N)[C@H](N)CNS>>CC(N)/C=C\NS.N  311 ± 2  63 ± 2
NC1CSCS1>>C1=CSCS1.N  284 ± 2  71 ± 2
CC[C@]1(C)[C@H](CN)CN1C>>C=C1CN(C)C1(C)CC.N  321 ± 3  63 ± 3
N=C(N)NC(N)(N)ON>>N.N=C(N)/N=C(\N)ON  175 ± 3  10 ± 3
C=C(N)C(O)CN(C)N>>C=NCC(O)C(=C)N.N  297 ± 9  -39 ± 3
CC[C@](C)(C[C@H](C)N)OC>>C=CCC(C)(CC)OC.N  304 ± 3  61 ± 3
C=CC(C)(Br)CCN>>C=CC(C)(Br)C=C.N  289 ± 3  63 ± 2